Calculated reactions, lowest barriers found (gas phase, no zero-point energy; products apart; from a machine-learned potential, ±3 kJ/mol)

reaction, barrier, reaction energy (kJ/mol)
CC(=O)OC#CC#CN >> C=C=O.NC#CC=C=O  181  +24
CC(=O)OC#CC#CN >> CC(=O)OC=C=C=C=N  293  -45
CC(=O)OC#CC#CN >> CC(=O)OC#CC=C=N  303  -34